Isomers, calculated energies in kcal/mol (electronic energies, gas phase; best shapes found; ±0.6 kcal/mol)

isomer,energy
C[C@H]1C(=O)SC[C@H]1F,0.0
CC1(F)CCOC1=S,14.9
C[C@H]1C(=S)OC[C@H]1F,15.6
CC1=C(S)OCC1F,25.8
C[C@@H](C=S)[C@H](F)C=O,34.7
CC(=C=S)C(F)CO,41.6

isomer,energy
FCc1cc(CF)[nH]n1,0.0
FCC1=CC(CF)N=N1,26.8
F/C=C1/C=C(CF)NN1,32.5
F/C=C1\C=C(CF)NN1,34.3
F/C=C1/C=C(CF)[N-][NH2+]1,58.1